Lowest calculated barriers found (gas phase, electronic energies; reactants and products apart; closed-shell steps only)

reaction, barrier, reaction energy (kcal/mol)
C=[O+][O-].N#Cc1ccc([SiH2]Cl)cc1>>N#Cc1ccc([SiH2]OOCCl)cc1,-3.5 ± 0.9,-45.2 ± 0.9
C=[O+][O-].N#Cc1ccc([SiH2]Cl)cc1>>N#CC1=C[C@@H]2COO[C@]2([SiH2]Cl)C=C1,-2.7 ± 0.9,-29.4 ± 0.9
C=[O+][O-].N#Cc1ccc([SiH2]Cl)cc1>>COO[SiH](Cl)c1ccc(C#N)cc1,-0.4 ± 0.9,-83.9 ± 0.9
C=[O+][O-].N#Cc1ccc([SiH2]Cl)cc1>>N#CC1=CC=C([SiH2]Cl)[C@@H]2COO[C@H]12,6.2 ± 0.9,-33.0 ± 0.9
C=[O+][O-].N#Cc1ccc([SiH2]Cl)cc1>>N#C[C@@]12C=CC([SiH2]Cl)=C[C@@H]1COO2,9.2 ± 0.9,-26.2 ± 0.9
C=[O+][O-].N#Cc1ccc([SiH2]Cl)cc1>>N#C[C@@]12C=CC([SiH2]Cl)=C[C@@H]1OOC2,9.7 ± 0.9,-28.4 ± 0.9
CS.Cl[SiH2]c1cccs1>>CS[C@@H]1C=C[C@@H]([SiH2]Cl)S1,44.5 ± 0.7,-0.3 ± 0.7
CS.Cl[SiH2]c1cccs1>>CSC1([SiH2]Cl)CC=CS1,52.2 ± 0.7,0.5 ± 0.6
CS.Cl[SiH2]c1cccs1>>CSC1CC=C([SiH2]Cl)S1,52.6 ± 0.6,-2.9 ± 0.6
O=C(O)[SiH2]Cl.P>>OC(O)(P)[SiH2]Cl,49.2 ± 0.5,1.7 ± 0.4
C#[N+][O-].Cl[SiH2]Oc1ccccc1>>Cl[SiH2]OC1=CC=C[C@@H]2ON=C[C@H]12,21.0 ± 0.9,-12.4 ± 0.9
C#[N+][O-].Cl[SiH2]Oc1ccccc1>>Cl[SiH2]O/N=C\Oc1ccccc1,24.7 ± 0.8,-24.0 ± 0.8
C#[N+][O-].Cl[SiH2]Oc1ccccc1>>Cl/C=N\O[SiH2]Oc1ccccc1,25.1 ± 0.8,-24.1 ± 0.8
Cl[SiH2]Cl.FB(F)F>>FB(F)Cl.F[SiH2]Cl,27.3 ± 0.5,5.0 ± 0.5
Cl[SiH2]Cl.FB(F)F>>FBF.F[SiH](Cl)Cl,28.9 ± 0.5,-2.8 ± 0.5
Cl[SiH2]Cl.FB(F)F>>F.FB(F)[SiH](Cl)Cl,67.5 ± 0.5,39.7 ± 0.5
C#C/C(=C(\O)Br)C(C)C(=C)Cl>>C=C=C(C(=O)Br)C(C)C(=C)Cl,33.9 ± 0.8,-17.9 ± 0.8
C#C/C(=C(\O)Br)C(C)C(=C)Cl>>C#C[C@@]1(C(=O)Br)[C@@H](C)[C@@]1(C)Cl,52.4 ± 0.8,-7.8 ± 0.8
C=C1CN=NC/C1=C(\C)O>>CC(=O)C1=C(C)CN=NC1,21.2 ± 0.7,-13.3 ± 0.7
C=C1CN=NC/C1=C(\C)O>>C=C1C[N-][NH+]=C/C1=C(\C)O,58.7 ± 0.7,6.0 ± 0.7
C=C1CN=NC/C1=C(\C)O>>C=C=C1CN(N=C)C1(C)O,71.5 ± 0.8,33.3 ± 0.7
C=C1CN=NC/C1=C(\C)O>>C=CC(/C=N\N=C)=C(/C)O,80.3 ± 0.8,7.6 ± 0.8
C=C1CN=NC/C1=C(\C)O>>C=C=C=C(C)O.C=NN=C,90.0 ± 0.7,55.9 ± 0.7
CSC(CN)(NCl)O/N=C/N>>CS/C(CN)=N\Cl.[NH2+]=CN[O-],31.0 ± 0.8,19.0 ± 0.8
CSC(CN)(NCl)O/N=C/N>>CS/C(CN)=N\Cl.N/C=N/O,49.8 ± 0.8,11.3 ± 0.8
CSC(CN)(NCl)O/N=C/N>>CS.N/C=N/O/C(CN)=N/Cl,52.4 ± 0.8,13.7 ± 0.8
CSC(CN)(NCl)O/N=C/N>>CS/C(CN)=N/Cl.NCN=O,53.8 ± 0.8,27.0 ± 0.8
CSC(CN)(NCl)O/N=C/N>>CSC(CN)(NCl)ONC=N,58.1 ± 0.8,10.1 ± 0.8
CSC(CN)(NCl)O/N=C/N>>CS.N#CN.NCC(=O)NCl,60.5 ± 2.2,-19.7 ± 0.8
CSC(CN)(NCl)O/N=C/N>>CS/C(=C\N)NCl.NCN=O,62.2 ± 0.8,33.6 ± 0.8
CSC(CN)(NCl)O/N=C/N>>CS/C(=C/N)NCl.NCN=O,72.2 ± 0.8,33.8 ± 0.8
C=C1C[C@@H](CC)[C@H](C)O1>>C=CC(CC)CC(C)=O,56.2 ± 0.4,2.9 ± 0.4
C=C1C[C@@H](CC)[C@H](C)O1>>C=CC(CC)CC(=C)O,67.8 ± 0.4,14.9 ± 0.4
C=C1C[C@@H](CC)[C@H](C)O1>>C/C=C(\CC)CC(C)=O,71.0 ± 2.0,0.2 ± 0.4
C=C1C[C@@H](CC)[C@H](C)O1>>CC[C@@H]1CC(=O)C[C@H]1C,85.0 ± 2.0,-15.9 ± 0.4
C=C1C[C@@H](CC)[C@H](C)O1>>C=CCC(CC)C(C)=O,108.0 ± 0.4,3.3 ± 0.4
Oc1ccccc1.S[SiH2]Cl>>S[SiH](Cl)Oc1ccccc1.[H][H],36.0 ± 0.7,-19.9 ± 0.7
Oc1ccccc1.S[SiH2]Cl>>O[C@H]1C=C[C@H]([Si@@H](S)Cl)C=C1,41.0 ± 0.7,3.0 ± 0.7
Oc1ccccc1.S[SiH2]Cl>>OC1=CCC=C[C@@H]1[Si@H](S)Cl,42.6 ± 0.7,-0.1 ± 0.7
Oc1ccccc1.S[SiH2]Cl>>OC1=CCC=C[C@@H]1[Si@@H](S)Cl,42.7 ± 0.7,-1.3 ± 0.7
Oc1ccccc1.S[SiH2]Cl>>OC1([SiH](S)Cl)C=CCC=C1,43.5 ± 0.7,6.1 ± 0.7
Oc1ccccc1.S[SiH2]Cl>>OC1=C[C@@H]([Si@H](S)Cl)C=CC1,45.2 ± 0.7,-1.8 ± 0.7
Oc1ccccc1.S[SiH2]Cl>>OC1=C[C@@H]([Si@@H](S)Cl)C=CC1,46.1 ± 0.7,-1.1 ± 0.7
Oc1ccccc1.S[SiH2]Cl>>OC1=CC=CCC1S[SiH2]Cl,50.0 ± 0.7,11.3 ± 0.7
Oc1ccccc1.S[SiH2]Cl>>OC1=CCC(S[SiH2]Cl)C=C1,51.3 ± 0.7,11.1 ± 0.7
C/C(O)=C(\O)F.O=C1N2CC12S>>C[C@@](O)(C(=O)F)[C@]1(S)CN=C1O,-6.4 ± 0.9,-67.5 ± 0.9
C/C(O)=C(\O)F.O=C1N2CC12S>>C[C@@](O)(C(=O)F)[C@@]1(O)N2C[C@]21S,7.3 ± 0.9,-35.3 ± 0.9
C/C(O)=C(\O)F.O=C1N2CC12S>>CC(=O)[C@@](O)(F)[C@@]1(O)N2C[C@]21S,22.7 ± 0.9,-28.3 ± 0.9
C/C(O)=C(\O)F.O=C1N2CC12S>>C/C(O[C@@]1(O)N2C[C@]21S)=C(\O)F,30.5 ± 0.8,-7.1 ± 0.9
C=C(C)[SiH2]Cl.C=CO>>CC(CCC=O)[SiH2]Cl,26.0 ± 0.6,-29.3 ± 0.6
C=C(C)[SiH2]Cl.C=CO>>CC(C)(CC=O)[SiH2]Cl,26.8 ± 0.6,-31.6 ± 0.6
C=C(C)[SiH2]Cl.C=CO>>C=C(CC(C)O)[SiH2]Cl,39.8 ± 0.6,-24.6 ± 0.6
C=C(C)[SiH2]Cl.C=CO>>C/C(CCCO)=[SiH]\Cl,42.3 ± 2.1,2.9 ± 0.6
C=C(C)[SiH2]Cl.C=CO>>C/C(CC(C)O)=[SiH]\Cl,45.8 ± 0.6,0.6 ± 0.6
C=C(C)[SiH2]Cl.C=CO>>C=C(C)[SiH](Cl)CCO,46.2 ± 0.6,-29.2 ± 0.6